Lowest calculated barriers found (electronic energies, gas phase; products in contact)

product, reaction energy, barrier (eV)

Reactions of C=C([O-])CCCl
C=C1CCO1.[Cl-]	-0.09 ± 0.02	0.69 ± 0.02  (loss of chloride)
C=C.C=C=O.[Cl-]	0.10 ± 0.02	1.07 ± 0.02
C=CC(=C)O.[Cl-]	-0.99 ± 0.02	1.89 ± 0.02  (loss of chloride)
CC1CC1=O.[Cl-]	0.00 ± 0.02	2.13 ± 0.02  (loss of chloride)
[CH-]=C(O)CCCl	1.81 ± 0.02	2.69 ± 0.02  ([1,3] hydrogen shift)

* * *

Reactions of C/C([O-])=C\C(F)F
CC(=O)/C=C/F.[F-]	0.12 ± 0.02	0.56 ± 0.02  (dissociation)
[CH2-]/C(O)=C\C(F)F	1.18 ± 0.02	2.14 ± 0.02  ([1,3] hydrogen shift)
C/C(O)=[C-]\C(F)F	1.67 ± 0.02	2.56 ± 0.02  ([1,3] hydrogen shift)

* * *

Reactions of CN(C)C/C([O-])=C/P(C)C
[CH-]=C(CN(C)C)OP(C)C	1.76 ± 0.03	1.91 ± 0.03  ([1,3] shift of a group)
CN(C)[CH-]/C(O)=C/P(C)C	1.09 ± 0.03	2.16 ± 0.03  ([1,3] hydrogen shift)
C=C([O-])CP(C)C.C=NC	0.54 ± 0.03	2.48 ± 0.03
CO/C(=C\[P-]C)CN(C)C	1.62 ± 0.03	3.03 ± 0.09  ([1,4] shift of a group)
CN(C)C/C(O)=[C-]/P(C)C	1.60 ± 0.03	4.24 ± 0.03

* * *

Reactions of COC/C=C(/C)[O-]
[CH2-]/C(O)=C/COC	1.36 ± 0.01	2.23 ± 0.01  ([1,3] hydrogen shift)
CO/C(C)=C\C[O-]	1.28 ± 0.01	3.46 ± 0.01  ([1,5] shift of a group)

* * *

Reactions of C/C([O-])=C/c1ccc(Cl)cc1
C=C(O)[CH-]c1ccc(Cl)cc1	1.19 ± 0.03	2.36 ± 0.03  ([1,3] hydrogen shift)
[CH-]=C(C)Oc1ccc(Cl)cc1	2.99 ± 0.03	3.45 ± 0.03  ([1,3] shift of a group)

* * *

Reactions of [O-]/C(=C\CF)CCO
O=C(CC[O-])CCF	0.74 ± 0.02	0.87 ± 0.02  ([1,5] hydrogen shift)
C=CC(=O)CCO.[F-]	0.83 ± 0.02	1.09 ± 0.02  (dissociation)
OC[CH-]/C(O)=C/CF	1.36 ± 0.02	2.42 ± 0.02  ([1,3] hydrogen shift)
C/C([O-])=C/CF.C=O	0.79 ± 0.02	3.21 ± 0.02  (loss of formaldehyde)
C=C/C([O-])=C/CF.O	0.50 ± 0.02	3.40 ± 0.02  (loss of water)
FC/C=C1/CCO1.[OH-]	2.40 ± 0.02	3.95 ± 0.02  (loss of hydroxide)
OCC/C(O)=[C-]/CF	2.18 ± 0.02	4.39 ± 0.02